Substituent effects on [R]C=CB(O)O, calculated (electronic energies, gas phase; closed-shell steps only; lowest routes found; ±0.5 kcal/mol)

R = dimethylamino: CN(C)/C=C/B(O)O → C=CN(C)C.O=BO

barrier, kcal/mol
OB(O)/C=C/S → C=CS.O=BO: 65.0
O=C/C=C/B(O)O → C=CC=O.O=BO: 70.6
C=CC/C=C/B(O)O → C=CCC=C.O=BO: 66.4
N#C/C=C/B(O)O → C=CC#N.O=BO: 71.2
CS/C=C/B(O)O → C=CSC.O=BO: 62.0
OB(O)/C=C/B(O)O → C=CB(O)O.O=BO: 67.7
C=CB(O)O → C=C.O=BO: 66.9
CN(C)/C=C/B(O)O → C=CN(C)C.O=BO: 59.1
OB(O)/C=C/[SiH3] → C=C[SiH3].O=BO: 67.9
C/C=C/B(O)O → C=CC.O=BO: 65.2